Isomers by computed energy, kcal/mol (gas phase, electronic energies; best shapes found; from a machine-learned potential, ±0.7 kcal/mol)

O=C1COCC(OC(F)(F)F)O1  0.0
O=C(O)CO/C=C/OC(F)(F)F  11.0
OC(O)=CO/C=C/OC(F)(F)F  38.8

---

O=S1COC(CC2CC2)C1  0.0
CS(=O)CO/C=C/C1CC1  20.5
[CH2-][S+](C)OC(C=O)C1CC1  35.5
[CH2-][S+]1COCC(C2CC2)O1  36.7
C[S+](O)[CH-]O/C=C/C1CC1  48.2
[CH2-][S+](O)CO/C=C/C1CC1  49.1

---

NCC(N)(S)C[SiH3]  0.0
N[C@H](C[SiH3])[C@@H](N)S  0.2
NCC([NH3+])([S-])C[SiH3]  12.1

---

C=N[C@@](C)(CC(C)C)[C@H]1CS1  0.0
C=NC(C)(CC=S)CC(C)C  3.1
C=NC(C)(/C=C/S)CC(C)C  3.6
CC(C)C[C@@]1(C)[C@H](C=S)N1C  10.6